Calculated relative energies of isomers, eV (gas phase, electronic energies; best shapes found; machine-learned potential, ±0.02 eV)

| isomer | energy |
|---|---|
| CC1(F)S/C1=C/C=C\O | 0.00 |
| CC(F)(S)C=C=CC=O | 0.07 |
| CC(F)(S)C#C/C=C\O | 0.32 |

---

| isomer | energy |
|---|---|
| O=C/C=C\C(=O)S | 0.00 |
| OC1C=COC1=S | 0.26 |
| S[C@]12OC=C[C@H]1O2 | 1.14 |

---

| isomer | energy |
|---|---|
| C=C1OCSC1CC | 0.00 |
| CC/C=C(/C)OC=S | 0.20 |
| CC/C=C(\C)OC=S | 0.26 |
| C[C@H]1[C@@H]2SCO[C@]12C | 0.41 |
| C=C=C(CC)SCO | 1.05 |

---

| isomer | energy |
|---|---|
| CC(C)C1(C=C=O)CCO1 | 0.00 |
| CC(C)C(=C=C=O)CCO | 0.16 |
| CC(C)/C(C#CO)=C/CO | 0.95 |

---

| isomer | energy |
|---|---|
| [O-]CCCC(Cl)c1ccco1 | 0.00 |
| OCCC[C-](Cl)c1ccco1 | 0.10 |
| OC[CH-]CC(Cl)c1ccco1 | 1.20 |
| O[CH-]CCC(Cl)c1ccco1 | 1.64 |

---

| isomer | energy |
|---|---|
| C#C/C(Cl)=C\C | 0.00 |
| C=C=C(Cl)C=C | 0.01 |
| CC=C=C=CCl | 0.36 |
| C/C=C1C=C\1Cl | 1.13 |